Loss of water, calculated (electronic energies, gas phase; products apart; closed-shell steps only; ±0.6 kcal/mol)

(barrier, reaction energy; kcal/mol)
- C/N=C1/CCN(C)C1(N)O → C/N=C1/CCN(C)C1=N.O: 35.5, 3.5
- CNC1(O)CC/C1=C(/C)Cl → C/N=C1/CC/C1=C(/C)Cl.O: 53.4, 12.3
- C=C1CC(=N)[C@H](C)[C@H](O)N1 → C=C1CC(=N)C(C)C=N1.O: 57.4, 13.7
- ON1CC=CCC1 → C1=CCCN=C1.O: 57.7, -24.6
- C=CC(=O)NC(C)O → C=CC(=O)/N=C/C.O: 58.9, 24.0
- C=C(O)NC(C)=N → C=C=NC(C)=N.O: 63.7, 31.9
- NCCC(N)(O)F → N=C(F)CCN.O: 65.0, 18.6
- C=CC1CN1O → C=CC1=NC1.O: 65.8, -17.5
- CC(CBr)C(O)=C=CO → C#C/C(O)=C(/C)CBr.O: 66.7, 12.6
- CN1CCC(C)(O)O1 → C=C1CCN(C)O1.O: 68.9, 21.2
- CC(C)(O)C#CC(=O)Br → C=C(C)C#CC(=O)Br.O: 71.3, 11.1
- CC(N)C(C)(O)O → C=C(O)C(C)N.O: 72.7, 21.1
- CCC1CSCOC=C1O → CCC1=C=COCSC1.O: 80.2, 33.9
- C=C(CN)[C@H]1C[C@@H]1O → C=C(CN)C1=CC1.O: 81.2, 31.7
- C[C@]1(CC=S)C[C@@H]1O → CC1(CC=S)C=C1.O: 82.8, 37.6